[1,5] hydrogen shift, calculated (gas phase, no zero-point energy; closed-shell steps only; machine-learned potential)

barrier in kcal/mol
C/C=C(C)\N=C/S → CC/C(C)=N\C=S: 22.6 ± 0.5
CC#CC(=S)C(N)CC → C=C=C=C(S)C(N)CC: 55.9 ± 0.6
C=C=N/C(=C\CC)SN → C#C[N-]/C(=C\CC)[SH+]N: 57.3 ± 0.7
C/N=C(/C)C(=O)F → C=N/C(C)=C(/O)F: 75.6 ± 2.1